Hydrogen shift, calculated (gas phase, no zero-point energy; closed-shell steps only; from a machine-learned potential)

(barrier; kcal/mol)
BC1CSN=C1C>>[BH2-]=C1C[SH+]N=C1C  41.1 ± 0.5
CC1C(N)=C(Br)NC2=C1C2>>C[C@@H]1C2=C[C-]2[NH+]=C(Br)[C@@H]1N  81.5 ± 2.2
C=C1C(=O)CNN1C=C=O>>C=C1C([O-])=CN[NH+]1C=C=O  67.7 ± 0.8
FC1=CC(F)CN[C]1>>FC1=[C-][NH2+]CC(F)=C1  60.2 ± 0.6
CC1=C[C@@H](C)[C@H](C)N1>>CC1=[NH+][C-](C)C(C)C1  61.0 ± 0.6
C[C@@H](F)[C@H]1COC(=O)N1>>C[C@@H](F)[C@H]1[CH-]OC(=O)[NH2+]1  89.2 ± 0.6
N=C1CC[SiH2]N1>>[NH-]C1=CC[SiH2][NH2+]1  84.9 ± 0.4
CC1(CC=N)CCO1>>CC1(CC=N)[CH-]C[OH+]1  93.3 ± 0.6
BC1NN2CC=C2[SiH2]1>>[BH2-]=C1N[NH+]2CC=C2[SiH2]1  48.8 ± 0.6
CCC1=CNN(C)C1C>>CCC1=C[NH2+]N(C)[C-]1C  68.3 ± 0.7
NC1C=NCC(=S)C1>>[NH2+]=C1C=NCC([S-])C1  48.3 ± 0.6
BC1NN2CC=C2[SiH2]1>>BC1N=[N+]2CC[C-]2[SiH2]1  61.4 ± 0.6